Computed reactions, easiest found (gas phase, no zero-point energy; reactants and products apart)

COC(N)(O)S.N=CO/N=C\F
1. COC(O)(S)NC=N.O/N=C\F; barrier 1.77 ± 0.04 eV, reaction energy -0.24 ± 0.04 eV
2. COC(N)(S)OC=N.O/N=C\F; barrier 2.33 ± 0.04 eV, reaction energy 0.09 ± 0.04 eV
C=C(OCCl)C(C)OC
1. C/C=C(\C)OCCl.C=O; barrier 2.24 ± 0.03 eV, reaction energy 0.45 ± 0.03 eV
2. C#CC(C)OC.OCCl; barrier 3.59 ± 0.03 eV, reaction energy 1.34 ± 0.03 eV
3. C=C=C(C)OC.OCCl; barrier 3.83 ± 0.03 eV, reaction energy 1.14 ± 0.03 eV
4. C=CC(C)OC.O=CCl; barrier 4.14 ± 0.03 eV, reaction energy 0.14 ± 0.03 eV
C/N=N/CNC.CCON=C=O
1. CCONC(=O)N(C)/N=C/NC; barrier 1.35 ± 0.09 eV, reaction energy -1.88 ± 0.04 eV
C=C(COC(C)Br)C(=S)NC
1. C=C(COC(C)Br)/C(S)=N\C; barrier 1.81 ± 0.03 eV, reaction energy 0.77 ± 0.03 eV
2. C=C(C)C(=S)NC.CC(=O)Br; barrier 1.83 ± 0.03 eV, reaction energy -0.08 ± 0.03 eV
3. C/N=C1\S[C@@]1(C)CO[C@H](C)Br; barrier 2.64 ± 0.03 eV, reaction energy 0.63 ± 0.03 eV
4. C/N=C1\SC[C@@H]1CO[C@@H](C)Br; barrier 3.86 ± 0.09 eV, reaction energy 0.25 ± 0.03 eV